Calculated reaction energies (gas phase, no zero-point energy; reactants and products apart; closed-shell steps only; from a machine-learned potential, ±0.6 kcal/mol)

**O=C=C1OCOC1=S**

| product | reaction energy (kcal/mol) | kind |
|---|---|---|
| O=COC(=C=S)C=O | -6.3 |  |
| O=COC=C=S.[C-]#[O+] | -1.4 | loss of carbon monoxide |

---

**C=CC/C=C/CCl.c1ccoc1**

| product | reaction energy (kcal/mol) | kind |
|---|---|---|
| C=C/C=C\[C@H](CCl)[C@@H]1C=COC1 | -9.7 | addition |
| ClC/C=C/C=C\CC1C=COC1 | -10.2 | addition |
| C=CC[C@H](/C=C/Cl)[C@@H]1C=COC1 | -3.5 | addition |
| C=CC/C=C(/CCl)C1C=CCO1 | -3.4 | addition |

---

**C[C@H]1C[C@@H]1C=C=CF**

| product | reaction energy (kcal/mol) | kind |
|---|---|---|
| CC1C=C/C(=C/F)C1 | -42.1 | [1,3] shift of a group |
| C=CC/C=C/C=C/F | -21.8 |  |
| C=CC/C=C/C=C\F | -22.4 |  |
| C/C=C/C=C\C=C/F | -28.6 |  |
| C=C(C)/C=C\C=C/F | -26.1 |  |
| C#CCF.CC1=CC1 | 50.1 |  |